[1,3] hydrogen shift, calculated barrier and reaction energy (gas phase, electronic energies; closed-shell steps only; from a machine-learned potential)

(barrier, reaction energy; kJ/mol)
CC1=C=C(O)C(C)=CC1 → CC1=CC(=O)C(C)=CC1: 57 ± 2, -235 ± 2
CNC(S)(C(C)=O)C(=S)[SiH2]C → C[NH2+]C([S-])(C(C)=O)C(=S)[SiH2]C: 106 ± 3, 6 ± 3
COC(C)(C)C(N)(S)C(=O)F → COC(C)(C)C([NH3+])([S-])C(=O)F: 118 ± 3, 48 ± 3
CCC(C)(C)C(=O)S → CCC(C)(C)C(O)=S: 128 ± 2, 10 ± 2
CO/C(C)=C(\Br)N(N)S → CO/C(C)=C(\Br)N([NH3+])[S-]: 138 ± 3, 104 ± 3
CS/C(S)=C\Cl → C[SH+]/C([S-])=C\Cl: 152 ± 2, 135 ± 2
CN1C(O)=COC1CO → C[NH+]1C([O-])=COC1CO: 199 ± 3, 57 ± 3
CC1(C(F)(Cl)C(N)=O)CC1 → CC1(C(F)(Cl)C(=N)O)CC1: 201 ± 3, 55 ± 3
C=C1C=NO/C(=C(/C)OC)N1 → C=C1C=NOC(C(C)OC)=N1: 231 ± 3, -71 ± 3
C=C(C)NN=C=C1CP1 → CC(C)=NN=C=C1CP1: 233 ± 3, -41 ± 3
O=C1[SiH2]C(O)CCS1 → OC1=[SiH]C(O)CCS1: 256 ± 2, 130 ± 2
C/N=C1/C[C@H](C)O[Si@@H]1C → CNC1=C[C@H](C)O[Si@@H]1C: 281 ± 3, -10 ± 3
C=C/C=C(\C(=O)CF)P(C)C → C=C/C=C(\C(O)=C/F)P(C)C: 283 ± 3, 51 ± 3
C=N[C@H](C)C(=O)[C@@H](C)C=O → C=N/C(C)=C(/O)C(C)C=O: 288 ± 3, 13 ± 3
C=C/C=C(\CN)C(=O)C1CCC1 → C=C/C=C(\CN)C(O)=C1CCC1: 310 ± 4, 49 ± 4
S/N=C/NCNS → S=NCNCNS: 312 ± 9, 105 ± 9
C[C@H]1CC(=O)O[C@@H]1O → C[C@H]1C=C(O)O[C@@H]1O: 339 ± 1, 105 ± 1
C[C@H]1[C@@H]2C(=O)CN12 → CC1C2=C(O)CN21: 341 ± 2, 220 ± 2
CCCN(CC1CC1)OCC → CCC[NH+](C[C-]1CC1)OCC: 347 ± 3, 308 ± 3